Computed reactions, easiest found (electronic energies, gas phase; products apart; closed-shell steps only; from a machine-learned potential, ±0.02 eV)

product, barrier, reaction energy (eV)

C=C(C)OC(N)N(C)OC
C=NC(N)OC(=C)C.CO	2.79	-0.64

CCP(C)C(C)=C=O
C/P=C(/C)C=O.C=C	2.61	1.40
C=PCC.CC#CO	2.71	2.80
CC1C(=O)CCP1C	2.82	-0.84
C=PCC.CC=C=O	3.08	1.54
CC1=C(O)CCP1C	3.24	-0.49